Ring closure (ring of 5), calculated (gas phase, electronic energies; closed-shell steps only; from a machine-learned potential)

barrier, reaction energy in kcal/mol
C=C(C=O)C(C)CN | CC1C[NH2+]C/C1=C\[O-] | 34.0 ± 0.6 | 33.2 ± 0.6
C=CC(=C)O/C(C)=C/Cl | C=C[C-]1CC(Cl)C(C)=[O+]1 | 48.9 ± 0.6 | 17.4 ± 2.1
C=C/N=C(/N)C(=O)F | [NH2+]=C1N=CCC1([O-])F | 28.7 ± 0.6 | 20.6 ± 0.6
C=C(C(=O)S)C(C)C=N | CC1C=[NH+]C/C1=C(/[O-])S | 34.8 ± 0.6 | 29.4 ± 0.6
C/C=C(\C=N)CC(=N)C(C)=O | CC(=O)C1=[NH+]C(C)/C(=C/[NH-])C1 | 63.6 ± 2.1 | 28.7 ± 2.1